[1,3] hydrogen shift, calculated reaction energy and barrier (gas phase, electronic energies; closed-shell steps only; from a machine-learned potential)

reaction energy, barrier in kcal/mol
N/C(F)=C(/N)S>>N/C(F)=C(/[NH3+])[S-]  19.8 ± 0.4  33.0 ± 0.4
C=COC1C=C(O)CC1>>C=COC1CCC(=O)C1  -9.3 ± 0.4  67.7 ± 0.4
C=C1CCCCC1(N)N>>C=C1CCC[CH-]C1(N)[NH3+]  73.9 ± 0.7  76.7 ± 0.6
NC(S)=C=C=S>>N=C(S)C=C=S  -4.5 ± 0.4  44.8 ± 0.4
CC(=O)C/C=C/O[Si](C)(C)C>>C/C(O)=C\C=C\O[Si](C)(C)C  6.9 ± 0.8  65.5 ± 0.8
C=C(N)[C@@H]1OCOC[C@@H]1C>>CC(=N)[C@@H]1OCOC[C@@H]1C  -4.3 ± 0.7  62.6 ± 0.7
CC1=COCCC1N=N>>CC1=COCC/C1=N/N  -7.6 ± 0.6  65.5 ± 0.6
CNSC(=O)C(C)C=O>>CNSC(=O)/C(C)=C/O  2.4 ± 0.6  70.0 ± 0.6
C=C(Cl)N(CCO)/N=C/C>>C=CNN(CCO)C(=C)Cl  6.6 ± 0.7  68.1 ± 0.7
N/C([O-])=C\F>>N/C(O)=[C-]\F  38.5 ± 0.3  61.9 ± 0.4